Calculated relative energies of isomers, kJ/mol (gas phase, no zero-point energy; best shapes found; ±3 kJ/mol)

CC(=O)C(C)(C)CC#N < CC(C)(CC#N)CC=O < CC1(C)CC(=N)[C@H]2O[C@H]21 < CC(C)(CC#N)C1CO1 < CC(C)(C=C=N)C1CO1 < CC1(C)C[C]NC12CO2
0, 20, 106, 113, 226, 265